Addition, calculated (gas phase, no zero-point energy; relative to separate molecules; ±0.03 eV)

(barrier, reaction energy; eV)
C/N=N/C=C/P.O=C/C(Cl)=N\O → C=NN(/C=C/P)C(Cl)(C=O)NO: 1.58, -0.28
BO.O=C=NCC1CC1 → BOC(=O)NCC1CC1: 1.55, -0.74
O=C=NC[SiH3].c1cc[nH]c1 → O/C(=N/C[SiH3])C1C=CN=C1: 2.31, 0.54
O=C=NC[SiH3].c1cc[nH]c1 → O/C(=N/C[SiH3])n1cccc1: 2.25, -0.11
C=P.COCN=C=O → CO/C=N/C(=O)PC: 1.23, -1.25
C=COC.CC(=O)CCN=C=O → C=C(CCN=C=O)OCCOC: 2.25, 0.01